Lowest calculated barriers found (gas phase, no zero-point energy; products apart; closed-shell steps only; machine-learned potential)

reaction, reaction energy, barrier (kcal/mol)
C/C=C(\C)[Si](C)(N)CN>>C/C=C(\C)C[Si](C)(N)N  -29.1 ± 0.6  71.0 ± 0.7
C/C=C(\C)[Si](C)(N)CN>>C/C=C\C.C[Si](=N)CN  51.9 ± 0.6  71.6 ± 0.6
C/C=C(\C)[Si](C)(N)CN>>CC[C@@]1(C)NC[Si@]1(C)N  6.2 ± 0.6  74.4 ± 0.6
C/C=C(\C)[Si](C)(N)CN>>C.C/C=C(\C)[Si](=N)CN  49.0 ± 0.6  81.8 ± 0.6
C/C=C(\C)[Si](C)(N)CN>>C=[Si](N)/C(C)=C/C.CN  49.5 ± 0.6  88.0 ± 0.6
CC/C=C\CC=O>>CCC1CC=CO1  -4.3 ± 0.3  63.9 ± 0.3
CC/C=C\CC=O>>CCC1C=CCO1  -0.7 ± 0.3  71.1 ± 2.0
[C-]#[N+]C(Cl)=C=C=O>>[C-]#[N+]C#CC(=O)Cl  -0.2 ± 0.5  43.7 ± 0.5
[C-]#[N+]C(Cl)=C=C=O>>O=C=C1C2=NC12Cl  42.9 ± 0.5  44.4 ± 0.5
[C-]#[N+]C(Cl)=C=C=O>>O=C=C=[C-][N+]#CCl  24.2 ± 0.5  47.1 ± 0.5
[C-]#[N+]C(Cl)=C=C=O>>[O-]C#CC1=C=[N+]1Cl  72.2 ± 0.5  80.9 ± 0.6